Computed reactions and barriers (gas phase, electronic energies; products apart)

reactant: CC(F)(N[CH:2]=[C:3]=O)[SiH3:1]
product: C[C@]1(F)N[C@H:2]([CH:3]=O)[SiH2:1]1
bonds: broken Si1–H4; formed Si1–C2, C3–H4
barrier: 139 ± 2 kJ/mol
reaction energy: -46 ± 2 kJ/mol

reactant: C[C:1]([SiH3])([F:2])[NH:3]C=C=O
product: C/[C:1]([SiH3])=[N:3]/C=C=O.[FH:2]
bonds: broken C1–F2, N3–H4; formed F2–H4
barrier: 180 ± 2 kJ/mol
reaction energy: 35 ± 2 kJ/mol

reactant: FC([SiH3])(N[CH:2]=[C:3]=[O:4])[CH3:1]
product: F[C@]1([SiH3])N[C@H:2]2[C@@H:3]([CH2:1]1)[O:4]2
bonds: broken C1–H5; formed C1–C3, C2–O4, C3–H5
barrier: 224 ± 2 kJ/mol
reaction energy: -10 ± 2 kJ/mol


reactant: C=C[C:1](ONC)([OH:2])[OH:3]
product: C=C[C:1](ONC)=[O:3].[OH2:2]
bonds: broken C1–O2, O3–H4; formed O2–H4
barrier: 166 ± 2 kJ/mol
reaction energy: -10 ± 2 kJ/mol

reactant: C=CC(O)(O)[O:1][NH:2][CH3:3]
product: C=CC(O)(O)[OH:1].[NH:2]=[CH2:3]
bonds: broken O1–N2, C3–H4; formed O1–H4
barrier: 265 ± 2 kJ/mol
reaction energy: -67 ± 2 kJ/mol

reactant: CNOC(O)([CH:2]=[CH2:1])[OH:3]
product: CNO[C@]1(O)[C@@H:2]([CH3:1])[O:3]1
bonds: broken O3–H4; formed C1–H4, C2–O3
barrier: 293 ± 2 kJ/mol
reaction energy: 51 ± 2 kJ/mol


reactant: O=N[C:1]1=CC=N[PH:2]O1
product: O=N[CH:1]1C=CN=[P:2]O1
bonds: broken P2–H3; formed C1–H3
barrier: 120 ± 3 kJ/mol
reaction energy: -36 ± 2 kJ/mol

reactant: O=N[C:1]1=[CH:2][CH:3]=N[PH:4]O1
product: O=N[C@:1]12O[P:4]=N[C@H:3]1[CH2:2]2
bonds: broken P4–H5; formed C1–C3, C2–H5
barrier: 140 ± 9 kJ/mol
reaction energy: 14 ± 3 kJ/mol

reactant: C1=N[PH:3][O:4]C([N:2]=[O:1])=C1
product: C1=CC(=[O:4])[NH:2][O:1][P:3]=N1
bonds: broken P3–O4, P3–H5; formed O1–P3, N2–H5
barrier: 215 ± 9 kJ/mol
reaction energy: -121 ± 2 kJ/mol

reactant: O=N[C:1]1=CC=N[PH:2][O:3]1
product: O=N[C:1]1([OH:3])C=CN=[P:2]1
bonds: broken P2–O3, P2–H4; formed C1–P2, O3–H4
barrier: 268 ± 3 kJ/mol
reaction energy: 84 ± 2 kJ/mol